Calculated reactions (electronic energies, gas phase)

product, barrier (kcal/mol)

Reactions of C=CCOCC1=C(C)OC1
C=CCOCC(=C)C(C)=O	29.8 ± 0.4  (ring opening)
C=C1COC[C@@]12CO[C@@H]2C	58.0 ± 2.0
C=CCOCC#CC.C=O	78.2 ± 0.5  (retro-[2+2] cycloaddition)
C=C=C(CO)COCC=C	82.3 ± 0.5

Reactions of CC(NCN)C(N)=O
CC(NCN)C(=N)O	47.2 ± 0.6  ([1,3] hydrogen shift)
CC1NCNC1=O.N	51.5 ± 0.6  (loss of ammonia)
C=NC(C)C(N)=O.N	54.2 ± 0.6  (loss of ammonia)
C=N.CC(N)C(N)=O	58.7 ± 0.6
C=CC(N)=O.NCN	71.9 ± 0.6
C/C(NCN)=C(/N)O	72.1 ± 0.6  ([1,3] hydrogen shift)
C.NC/N=C\C(N)=O	110.4 ± 0.6  (loss of methane)

Reactions of CC1=C(/C=C\O)C1
CC(C)=C=CC=O	34.3 ± 0.3
C=CC(=C)/C=C\O	69.9 ± 0.3